Computed barriers and reaction energies (electronic energies, gas phase; products apart; closed-shell steps only; machine-learned potential)

C/[C:2](C(=O)C[CH3:1])=[CH:3]/F → C[C:2]1([CH2:3]F)C(=O)C[CH2:1]1 (rearrangement): broken C1–H4; formed C1–C2, C3–H4; Ea = 68.8 ± 2.1 kcal/mol   ΔE = 3.9 ± 0.6 kcal/mol

C/C(=C/F)C([CH2:1]C)=[O:2] → CC(=C/F)/C(=[CH:1]/C)[OH:2] ([1,3] hydrogen shift): broken C1–H3; formed O2–H3; Ea = 72.7 ± 0.6 kcal/mol   ΔE = 9.2 ± 0.6 kcal/mol

CC[C:1](/C(=C\F)[CH3:3])=[O:2] → CC[C:1]1([OH:2])/C(=C\F)[CH2:3]1 (rearrangement): broken C3–H4; formed C1–C3, O2–H4; Ea = 74.5 ± 2.1 kcal/mol   ΔE = 35.2 ± 0.6 kcal/mol

C[CH2:1]C(=O)/[C:2](C)=[CH:3]\F → C[C@@H:1]1C(=O)[C@:2]1(C)[CH2:3]F (rearrangement): broken C1–H4; formed C1–C2, C3–H4; Ea = 76.7 ± 2.1 kcal/mol   ΔE = 25.4 ± 0.6 kcal/mol

C/C(C(=O)C[CH3:1])=[CH:2]/[F:3] → CC1=[CH:2][CH2:1]CC1=O.[FH:3] (loss of hydrogen fluoride): broken C1–H4, C2–F3; formed C1–C2, F3–H4; Ea = 84.9 ± 0.6 kcal/mol   ΔE = -10.6 ± 0.6 kcal/mol


CCC1=C[CH2:1][NH:2]C(=N)N1 → CC/C(C=[CH2:1])=[NH+]/C([NH-])=[NH:2] (ring opening): broken C1–N2; Ea = 52.6 ± 0.6 kcal/mol   ΔE = 42.7 ± 0.6 kcal/mol

CCC1=[CH:1]C[NH:2]C(=N)N1 → CCC1=[NH+]C([NH-])=[N:2]C[CH2:1]1 (hydrogen shift): broken N2–H3; formed C1–H3; Ea = 63.8 ± 0.6 kcal/mol   ΔE = 31.6 ± 0.6 kcal/mol

CCC1=CC[NH:1][C:2](=[NH:3])N1 → CC/C(=C/C[NH2:1])N[C:2]#[N:3] (rearrangement): broken N1–C2, N3–H4; formed N1–H4; Ea = 66.4 ± 0.6 kcal/mol   ΔE = 16.2 ± 0.6 kcal/mol

CCC1=CC[NH:1][C:2](=N)[NH:3]1 → CC/C(=C/C[N:1]=[C:2]=N)[NH2:3] (rearrangement): broken N1–H4, C2–N3; formed N3–H4; Ea = 77.7 ± 0.6 kcal/mol   ΔE = 21.6 ± 0.6 kcal/mol